Calculated reactions, lowest barriers found (gas phase, electronic energies; products apart; closed-shell steps only; machine-learned potential)

# C=C(C#CCN)C(C)C

| product | barrier (eV) | reaction energy (eV) |
|---|---|---|
| C=C=C=CCN.C=CC | 2.88 ± 0.03 | +1.60 ± 0.03 |
| CC(=C=C1CN1)C(C)C | 3.33 ± 0.03 | +0.96 ± 0.03 |
| C=C(/C=C1\CN1)C(C)C | 4.11 ± 0.03 | +0.35 ± 0.03 |
| C#CC#CCN.CCC | 4.15 ± 0.09 | +1.61 ± 0.03 |
| CC(C)C1=CC/1=C/CN | 4.75 ± 0.03 | +1.01 ± 0.03 |


# CC(=O)CNC(=S)NO

| product | barrier (eV) | reaction energy (eV) |
|---|---|---|
| CC(=O)CN/C(S)=N\O | 1.63 ± 0.03 | +0.50 ± 0.03 |
| CC1(O)CN=C(NO)S1 | 1.68 ± 0.03 | +0.31 ± 0.03 |
| CC(=O)C[NH2+]/C([S-])=N/O | 1.92 ± 0.03 | +0.86 ± 0.03 |
| CC(=O)C/N=C(/S)NO | 2.11 ± 0.03 | +1.00 ± 0.03 |
| C=C1CNC(S)(NO)O1 | 2.39 ± 0.03 | +1.12 ± 0.03 |
| C=C(O)CNC(=S)NO | 3.11 ± 0.03 | +0.60 ± 0.03 |


# O=CCC/N=C\Br

| product | barrier (eV) | reaction energy (eV) |
|---|---|---|
| Br.[C-]#[N+]CCC=O | 1.55 ± 0.02 | +0.84 ± 0.02 |
| C=COC(Br)N=C | 2.17 ± 0.02 | +0.93 ± 0.02 |
| BrC1NCC=CO1 | 2.37 ± 0.02 | +0.01 ± 0.02 |
| O=C1CCN1CBr | 2.76 ± 0.02 | -0.53 ± 0.02 |
| BrC1N=CCCO1 | 2.93 ± 0.02 | -0.18 ± 0.02 |
| O/C=C/C/N=C\Br | 3.05 ± 0.02 | +0.36 ± 0.02 |


# NCO/C(O)=C1\CNOCO1

| product | barrier (eV) | reaction energy (eV) |
|---|---|---|
| C=N.O=C(O)C1CNOCO1 | 1.22 ± 0.03 | -0.08 ± 0.03 |
| NCO.O=C=C1CNOCO1 | 2.31 ± 0.03 | +1.16 ± 0.03 |
| NCOC(=O)C1(O)CNOC1 | 2.41 ± 0.09 | -1.13 ± 0.03 |
| C=O.NCOC1(O)NCC1=O | 2.65 ± 0.09 | -0.56 ± 0.03 |
| N=C/C(OCO)=C(/O)OCN | 3.05 ± 0.09 | -1.57 ± 0.03 |